Calculated start, saddle point and product (gas phase, no zero-point energy; from a machine-learned potential, ±3 kJ/mol)

ClP1OC2=NC1=NCCC2 → O=C1CCCN=C2N1P2Cl ([1,3] shift of a group)

Reactant (Å):
Cl -0.18 2.40 2.63
P -1.68 1.68 1.47
O -1.28 0.01 1.57
C -1.22 -0.48 0.29
N -1.50 0.30 -0.70
C -0.86 1.50 -0.16
N 0.38 1.64 -0.39
C 1.00 0.49 -1.11
C 1.07 -0.77 -0.21
C -0.26 -1.58 0.03
H 2.02 0.79 -1.33
H 0.48 0.27 -2.04
H 1.47 -0.46 0.76
H 1.79 -1.45 -0.66
H -0.54 -2.10 -0.88
H -0.14 -2.28 0.85

Transition state (Å), 46 kJ/mol above it:
Cl -0.70 2.35 2.87
P -1.84 1.77 1.22
O -1.23 -0.17 1.77
C -1.09 -0.46 0.55
N -1.58 0.47 -0.30
C -0.65 1.56 -0.10
N 0.56 1.63 -0.44
C 1.01 0.45 -1.21
C 1.15 -0.80 -0.32
C -0.18 -1.52 0.04
H 1.98 0.69 -1.63
H 0.31 0.25 -2.02
H 1.66 -0.52 0.60
H 1.77 -1.52 -0.84
H -0.62 -1.96 -0.86
H -0.00 -2.29 0.79

Product (Å), at -111 kJ/mol:
Cl -0.71 2.52 2.69
P -1.87 2.14 1.04
O -1.65 -1.21 1.88
C -1.10 -0.74 0.92
N -1.36 0.57 0.50
C -0.61 1.55 -0.12
N 0.37 1.70 -0.88
C 1.01 0.45 -1.34
C 1.15 -0.66 -0.30
C -0.11 -1.46 0.04
H 2.00 0.73 -1.70
H 0.45 0.09 -2.21
H 1.59 -0.24 0.61
H 1.88 -1.37 -0.70
H -0.64 -1.73 -0.88
H 0.15 -2.38 0.55

Bond lengths, start to saddle to product (Å; atoms in order): P2–O3 1.72, 2.11, 3.46; P2–N5 2.58, 2.02, 1.74


C=NC1=CN(O)COBO1 → C=NC1(O)C=NCOBO1 ([1,3] shift of a group)

Reactant (Å):
C 1.19 1.99 -2.17
N 1.10 0.74 -1.95
C 0.40 0.31 -0.81
C 0.28 -1.01 -0.63
N -0.39 -1.64 0.45
O -1.81 -1.53 0.27
C -0.08 -1.17 1.77
O -0.52 0.15 2.09
B -0.56 1.21 1.28
O -0.12 1.28 -0.03
H 0.75 2.74 -1.52
H 1.73 2.31 -3.05
H 0.71 -1.66 -1.37
H -2.07 -2.43 0.04
H -0.57 -1.82 2.49
H 1.00 -1.22 1.88
H -1.00 2.23 1.71

Transition state (Å), 176 kJ/mol above it:
C 0.67 1.93 -2.32
N 0.85 0.70 -2.01
C 0.51 0.29 -0.74
C 0.67 -1.10 -0.49
N 0.31 -1.80 0.54
O -1.73 -1.01 -0.28
C 0.07 -1.37 1.86
O -0.25 -0.02 2.19
B -0.28 1.08 1.44
O 0.16 1.22 0.13
H 0.24 2.66 -1.64
H 0.95 2.24 -3.32
H 0.97 -1.64 -1.38
H -2.67 -1.21 -0.16
H -0.75 -1.97 2.26
H 0.97 -1.61 2.43
H -0.67 2.09 1.93

Product (Å), at -153 kJ/mol:
C 0.25 1.60 -2.29
N -0.12 0.42 -2.00
C -0.23 0.06 -0.60
C 0.89 -0.93 -0.29
N 1.04 -1.58 0.79
O -1.48 -0.55 -0.43
C 0.09 -1.39 1.87
O -0.03 -0.05 2.33
B -0.15 1.07 1.61
O -0.18 1.17 0.24
H 0.47 2.35 -1.54
H 0.32 1.86 -3.34
H 1.60 -1.10 -1.09
H -1.78 -0.80 -1.31
H -0.88 -1.77 1.57
H 0.45 -1.95 2.73
H -0.23 2.10 2.20

Changing bonds at start, saddle and product (Å; atoms numbered as listed): N5–O6 1.44, 2.34, 2.99; C3–O6 3.08, 2.62, 1.40


C1=CC2(CN2)N1 → N=C/C=C1\CN1 (ring opening)

Reactant (Å):
C 1.15 -1.34 0.41
C 0.37 -1.22 -0.67
C -0.06 0.12 -0.17
C -1.34 0.83 -0.07
N -0.24 1.34 -0.92
N 0.91 -0.02 0.95
H 1.82 -2.07 0.83
H 0.20 -1.77 -1.58
H -1.55 1.35 0.86
H -2.21 0.48 -0.61
H 0.25 2.09 -0.46
H 0.47 -0.02 1.86

Transition state (Å), 113 kJ/mol above it:
C 1.01 -1.32 0.55
C 0.56 -1.05 -0.72
C -0.12 0.17 -0.46
C -1.35 0.85 -0.04
N -0.47 1.30 -1.16
N 0.90 -0.17 1.24
H 1.33 -2.26 0.99
H 0.79 -1.47 -1.68
H -1.32 1.41 0.89
H -2.32 0.51 -0.37
H 0.10 2.12 -1.03
H 0.62 -0.30 2.22

Product (Å), at -48 kJ/mol:
C 0.83 -1.33 0.84
C 0.65 -0.71 -0.47
C -0.22 0.27 -0.68
C -1.18 1.23 -0.20
N -0.75 1.12 -1.64
N 0.31 -0.86 1.90
H 1.44 -2.24 0.84
H 1.24 -1.09 -1.30
H -0.80 2.05 0.39
H -2.20 0.95 -0.02
H -0.11 1.85 -1.94
H 0.54 -1.45 2.69

Bond lengths, start to saddle to product (Å; atoms in order): C3–N6 1.49, 2.01, 2.86